Loss of ethane, calculated barrier and reaction energy (electronic energies, gas phase; products apart; closed-shell steps only; from a machine-learned potential)

barrier, reaction energy in kcal/mol
CCP(S)CC → CC.CCP=S: 62.5 ± 0.4, 18.8 ± 0.4
C/C=C(\PCC)C(C)N → C=CC(=P)C(C)N.CC: 73.5 ± 2.1, 23.9 ± 0.6
CC[C@@](C)(S)[C@@H](C)S → CC.CC(=S)C(C)S: 77.9 ± 0.6, 16.6 ± 0.6
CCC(S)(S)C#CO/C=N\C → C/N=C\OC#CC(=S)S.CC: 78.6 ± 0.8, 11.1 ± 0.8
CCC1(C)C=C1PS → CC.CC1=CC/1=P\S: 79.2 ± 0.6, 16.5 ± 0.6
CCC[Si](N)(C=O)CC → CC.CCC[Si](=N)C=O: 80.7 ± 0.6, 48.6 ± 0.6
CCC(S)(Cl)C(=O)C#N → CC.N#CC(=O)C(=S)Cl: 82.7 ± 0.6, 24.1 ± 0.6
CC[C@@H](O)P[C@@H](N)O → CC.NC(O)PC=O: 91.5 ± 0.6, 12.5 ± 0.6
CCC(N)(F)C(C)=C(C)C → CC.CC(C)=C(C)C(=N)F: 102.8 ± 0.7, 14.3 ± 0.7
CC[C@@]1(NC)C[C@@H]1Cl → C/N=C1/CC1Cl.CC: 114.1 ± 0.6, 30.8 ± 0.6